Calculated reaction energies (electronic energies, gas phase; reactants and products apart)

reaction, reaction energy (kcal/mol)
CC(Cl)C(=S)N=O >> CC=C=S.O=NCl  19.3 ± 2.1
CC(Cl)C(=S)N=O >> C/C(Cl)=C1\SN1O  10.8 ± 2.1
CC(Cl)C(=S)N=O >> C/C=C(/N=O)SCl  3.1 ± 2.1
CC(Cl)C(=S)N=O >> C/C(Cl)=C(\S)N=O  -6.3 ± 2.1
CC(Cl)C(=S)N=O >> C=CC(=S)N=O.Cl  15.7 ± 2.1
CC(Cl)C(=S)N=O >> O=NC(=S)CCCl  0.0 ± 2.1
C=CSC(C)(N)/C=C(/C)F >> C/C(N)=C\C(C)(F)CC=S  -7.2 ± 0.7
C=CSC(C)(N)/C=C(/C)F >> C/C(N)=C/C(C)(F)CC=S  -9.2 ± 0.7
C=CSC(C)(N)/C=C(/C)F >> CC(=N)/C=C(/C)F.CC=S  10.5 ± 0.7
C=CSC(C)(N)/C=C(/C)F >> C=CS.CC(=N)/C=C(/C)F  13.2 ± 0.7
C=CSC(C)(N)/C=C(/C)F >> C/C(N)=C/C(C)F.C=C=S  16.9 ± 0.7
C=CSC(C)(N)/C=C(/C)F >> C=C(N)/C=C(/C)F.C=CS  16.9 ± 0.7
CC(C=S)(CCl)CCO >> C[C@]1(CCl)CCO[C@@H]1S  -11.0 ± 0.6
CC(C=S)(CCl)CCO >> C/C(=C\S)CCl.C=CO  19.6 ± 0.6
CC(C=S)(CCl)CCO >> CC1(CCl)CCOSC1  -4.1 ± 0.6
CC(C=S)(CCl)CCO >> C/C(=C/Cl)CCO.C=S  27.4 ± 0.6
CC(C=S)(CCl)CCO >> CC(Cl)(CC=S)CCO  -0.7 ± 0.6
CC(C=S)(CCl)CCO >> CC(Cl)(C=S)CCCO  -0.2 ± 0.6
CC(C=S)(CCl)CCO >> C=CC(C)(C=S)CCl.O  13.0 ± 0.6
CC[Si@]1(C)C[C@H]1O >> CC[Si](C)(C)C=O  -25.2 ± 0.5
CC[Si@]1(C)C[C@H]1O >> CC[SiH](C)/C=C/O  -19.6 ± 0.5
CC[Si@]1(C)C[C@H]1O >> C=C[Si](C)(O)CC  -56.3 ± 0.5
CC[Si@]1(C)C[C@H]1O >> CC[Si]1(C)C=C1.O  12.3 ± 0.5
CC[Si@]1(C)C[C@H]1O >> C/C=[Si](/C)C(C)O  11.3 ± 0.5
C=C1ONC1=O.C[C@]1(P)N[C@@H]1N >> C=C1ON=C1O.C[C@]1(P)N[C@@H]1N  9.2 ± 0.8
C=C1ONC1=O.C[C@]1(P)N[C@@H]1N >> C=C(ON)C(=O)N1[C@H](N)[C@@]1(C)P  -26.2 ± 0.8
CC1=C2CC2(C)CO1 >> CC(=O)[C@@]12C[C@]1(C)C2  -25.4 ± 0.3
CC1=C2CC2(C)CO1 >> C=C1CC=C(C)OC1  -43.4 ± 0.3
C/C=C(/Cl)C(Cl)SNO >> CC/C(Cl)=C/Cl.ON=S  17.7 ± 0.6
C/C=C(/Cl)C(Cl)SNO >> C=C/C(Cl)=C\SNO.Cl  14.2 ± 0.6
C/C=C(/Cl)C(Cl)SNO >> C/C=C(/Cl)C(S)Cl.N=O  25.1 ± 0.6
C/C=C(/Cl)C(Cl)SNO >> C[C@H]1ONS[C@@H](Cl)[C@H]1Cl  -10.3 ± 0.6
C/C=C1/CCC(Cl)O1 >> C/C=C1/CC=CO1.Cl  20.6 ± 0.6
C/C=C1/CCC(Cl)O1 >> C/C=C1/CC(Cl)CO1  4.4 ± 0.6
C/C=C1/CCC(Cl)O1 >> C/C=C/CCC(=O)Cl  -3.6 ± 0.6